Calculated reactions, lowest barriers found (electronic energies, gas phase; reactants and products apart; closed-shell steps only; from a machine-learned potential)

reactant: CC1=NC(=C=C=C=S)CO1
product: C=C(C#CC#[S+])/N=C(/C)[O-]
barrier: 43.9 ± 2.1 kcal/mol
reaction energy: 41.5 ± 2.1 kcal/mol

reactant: CC1=NC(=C=C=C=S)CO1
product: Cc1nc(C#CC=S)co1
barrier: 52.8 ± 0.7 kcal/mol
reaction energy: -16.4 ± 0.7 kcal/mol

reactant: CC1=NC(=C=C=C=S)CO1
product: CC1=NC2(CO1)C1=C2C1=S
barrier: 61.9 ± 0.7 kcal/mol
reaction energy: 43.9 ± 0.7 kcal/mol

reactant: CC1=NC(=C=C=C=S)CO1
product: CC1=NC(C2=CC2=S)=CO1
barrier: 64.6 ± 0.8 kcal/mol
reaction energy: -13.4 ± 0.7 kcal/mol

reactant: CC1=NC(=C=C=C=S)CO1
product: Cc1nc(C=C=C=S)co1
barrier: 68.7 ± 0.7 kcal/mol
reaction energy: -20.6 ± 0.7 kcal/mol

reactant: CC1=NC(=C=C=C=S)CO1
product: C=C=NC(=C=C=C=S)CO
barrier: 83.7 ± 0.7 kcal/mol
reaction energy: 36.1 ± 0.7 kcal/mol

reactant: CC1=NC(=C=C=C=S)CO1
product: C=C1N=C(C=C=C=S)CO1
barrier: 97.7 ± 0.7 kcal/mol
reaction energy: -1.4 ± 0.7 kcal/mol

* * *

reactant: CC(C)=NC=O.CSC(N)F
product: CC(C)(CSC(N)F)/N=C\O
barrier: 45.5 ± 0.8 kcal/mol
reaction energy: -9.1 ± 0.8 kcal/mol

* * *

reactant: NC1(S)C=CCC1
product: [NH3+]C1([S-])C=CCC1
barrier: 31.7 ± 0.5 kcal/mol
reaction energy: 21.4 ± 0.5 kcal/mol

reactant: NC1(S)C=CCC1
product: N=C1C=CCC1.S
barrier: 32.6 ± 0.5 kcal/mol
reaction energy: 10.6 ± 0.5 kcal/mol

reactant: NC1(S)C=CCC1
product: N[C@@]12CC[C@@H]1[C@@H]2S
barrier: 47.4 ± 0.5 kcal/mol
reaction energy: 28.9 ± 0.5 kcal/mol

reactant: NC1(S)C=CCC1
product: N.SC1=CC=CC1
barrier: 57.8 ± 0.5 kcal/mol
reaction energy: 11.6 ± 0.5 kcal/mol

reactant: NC1(S)C=CCC1
product: C=CCCC(N)=S
barrier: 67.2 ± 0.5 kcal/mol
reaction energy: -1.4 ± 0.5 kcal/mol

reactant: NC1(S)C=CCC1
product: CC/C=C\C(N)=S
barrier: 69.3 ± 0.5 kcal/mol
reaction energy: -2.2 ± 0.5 kcal/mol

* * *

reactant: COOCc1ccco1
product: CO.O=Cc1ccco1
barrier: 42.4 ± 2.0 kcal/mol
reaction energy: -50.1 ± 0.4 kcal/mol

reactant: COOCc1ccco1
product: COC1C=CO/C1=C/O
barrier: 60.0 ± 0.4 kcal/mol
reaction energy: -38.4 ± 0.4 kcal/mol

* * *

reactant: C[C@@]12CC[C@@](OC(=S)Cl)(C1)[SiH2]2
product: CC1([SiH2-])CC/C(=[O+]\C(=S)Cl)C1
barrier: 54.0 ± 2.1 kcal/mol
reaction energy: 52.6 ± 2.1 kcal/mol

reactant: C[C@@]12CC[C@@](OC(=S)Cl)(C1)[SiH2]2
product: CC1=CCC([SiH3])(OC(=S)Cl)C1
barrier: 58.6 ± 2.1 kcal/mol
reaction energy: -9.0 ± 0.8 kcal/mol

reactant: C[C@@]12CC[C@@](OC(=S)Cl)(C1)[SiH2]2
product: C=C1CCC(C)(OC(=S)Cl)[SiH2]1
barrier: 67.7 ± 2.1 kcal/mol
reaction energy: -13.1 ± 0.8 kcal/mol

reactant: C[C@@]12CC[C@@](OC(=S)Cl)(C1)[SiH2]2
product: CC1(CC(=S)Cl)CCC(=O)[SiH2]1
barrier: 72.4 ± 0.8 kcal/mol
reaction energy: -18.1 ± 0.8 kcal/mol

* * *

reactant: OOC12C=C1C2.PC1CO1
product: OOC1=C[C@@H](P[C@H]2CO2)C1
barrier: 7.8 ± 0.7 kcal/mol
reaction energy: -68.3 ± 0.7 kcal/mol

* * *

reactant: C=NO/C=C(\C)C(C)(C)F
product: C#N.CC(C=O)C(C)(C)F
barrier: 25.6 ± 0.8 kcal/mol
reaction energy: -33.8 ± 0.7 kcal/mol

reactant: C=NO/C=C(\C)C(C)(C)F
product: C#N.C/C(=C\O)C(C)(C)F
barrier: 29.7 ± 2.1 kcal/mol
reaction energy: -26.4 ± 0.7 kcal/mol

reactant: C=NO/C=C(\C)C(C)(C)F
product: C=N.CC(=C=O)C(C)(C)F
barrier: 82.9 ± 2.1 kcal/mol
reaction energy: -15.2 ± 0.7 kcal/mol

* * *

reactant: C#CN(C)C1=NSSCC1=C
product: CN1[C][C@@H]2C[C@@]23CSSN=C13
barrier: 36.0 ± 0.8 kcal/mol
reaction energy: -6.1 ± 0.8 kcal/mol

reactant: C#CN(C)C1=NSSCC1=C
product: C#CN(C)C(N=S)C(=C)C=S
barrier: 88.0 ± 0.8 kcal/mol
reaction energy: 47.2 ± 2.1 kcal/mol

* * *

reactant: C1=CN=CCC1.C=C=CSC
product: C=C1[C@@H]2CC[C@@H](C=N2)[C@@H]1SC
barrier: 19.8 ± 0.8 kcal/mol
reaction energy: -51.2 ± 0.8 kcal/mol

reactant: C1=CN=CCC1.C=C=CSC
product: CS/C=C1\C[C@@H]2CC[C@H]1C=N2
barrier: 20.8 ± 0.8 kcal/mol
reaction energy: -53.5 ± 0.8 kcal/mol

reactant: C1=CN=CCC1.C=C=CSC
product: C=C1[C@@H](SC)[C@H]2CC[C@@H]1C=N2
barrier: 21.8 ± 0.8 kcal/mol
reaction energy: -51.6 ± 0.8 kcal/mol

* * *

reactant: CCOOC
product: C=O.CCO
barrier: 40.9 ± 2.0 kcal/mol
reaction energy: -43.4 ± 0.2 kcal/mol

* * *

reactant: C=CCC(N)=O.NNC(=S)Cl
product: CC(CC(N)=O)S/C(Cl)=N\N
barrier: 32.4 ± 0.8 kcal/mol
reaction energy: -18.4 ± 0.8 kcal/mol

reactant: C=CCC(N)=O.NNC(=S)Cl
product: NNC(S)(Cl)C/C=C\C(N)=O
barrier: 36.8 ± 0.8 kcal/mol
reaction energy: -6.0 ± 0.8 kcal/mol

reactant: C=CCC(N)=O.NNC(=S)Cl
product: CC(CC(N)=O)N(N)C(=S)Cl
barrier: 44.6 ± 0.8 kcal/mol
reaction energy: -22.0 ± 0.8 kcal/mol

reactant: C=CCC(N)=O.NNC(=S)Cl
product: C=CCC(N)=O.[NH3+]/N=C(\[S-])Cl
barrier: 45.8 ± 0.8 kcal/mol
reaction energy: 13.2 ± 0.8 kcal/mol

reactant: C=CCC(N)=O.NNC(=S)Cl
product: N/N=C(/Cl)SCCCC(N)=O
barrier: 48.8 ± 0.8 kcal/mol
reaction energy: -15.4 ± 0.8 kcal/mol

reactant: C=CCC(N)=O.NNC(=S)Cl
product: C=CCC(N)=O.N/N=C(/S)Cl
barrier: 51.5 ± 0.8 kcal/mol
reaction energy: 6.6 ± 0.8 kcal/mol

reactant: C=CCC(N)=O.NNC(=S)Cl
product: NC(=O)CCCN(N)C(=S)Cl
barrier: 58.0 ± 0.8 kcal/mol
reaction energy: -21.7 ± 0.8 kcal/mol

* * *

reactant: BO.C=CCCOOC
product: COOCCCCBO
barrier: 12.2 ± 0.6 kcal/mol
reaction energy: -33.6 ± 0.6 kcal/mol

reactant: BO.C=CCCOOC
product: COOCCC(C)BO
barrier: 16.8 ± 0.6 kcal/mol
reaction energy: -34.1 ± 0.6 kcal/mol